Calculated reaction energies (gas phase, electronic energies; products apart; from a machine-learned potential, ±2 kJ/mol)

reaction, reaction energy (kJ/mol)
CCCC(F)=C=O >> C[C@@H]1C[C@@]1(F)C=O  -34
CCCC(F)=C=O >> O=CC1(F)CCC1  -48
CCCC(F)=C=O >> OC1=C(F)CCC1  -96
CCCC(F)=C=O >> CC(=O)C1(F)CC1  -60
CCCC(F)=C=O >> C=CC.OC#CF  264